Calculated reaction path (gas phase, electronic energies; from a machine-learned potential, ±0.019 eV)

OB(O)CCCl → C=C.OB(O)Cl (loss of ethylene)

12
reactant, positions in Å
C -0.00 0.73 0.47
C 0.93 -0.23 1.18
Cl 0.07 -1.77 1.55
B -0.50 0.16 -0.92
O -1.79 -0.14 -1.22
O 0.44 -0.03 -1.88
H -0.83 0.99 1.13
H 0.56 1.66 0.29
H 1.77 -0.50 0.55
H 1.29 0.15 2.13
H -2.38 -0.05 -0.46
H 0.06 -0.41 -2.68

12
transition state, 1.76 eV above the reactant
C 0.19 1.09 0.40
C 0.93 0.20 1.17
Cl -0.12 -1.85 0.64
B -0.44 -0.18 -0.64
O -1.81 -0.14 -0.85
O 0.42 -0.28 -1.70
H -0.63 1.60 0.88
H 0.73 1.66 -0.35
H 1.89 -0.15 0.82
H 0.68 -0.02 2.20
H -2.31 -0.43 -0.10
H 0.11 -0.93 -2.34

12
product, 0.00 eV relative to the reactant
C 0.40 1.58 0.64
C 1.19 0.76 1.32
Cl -0.50 -2.39 0.14
B -0.86 -1.04 -0.97
O -1.99 -0.32 -0.83
O -0.03 -0.75 -1.99
H -0.47 2.02 1.09
H 0.59 1.82 -0.40
H 2.07 0.31 0.87
H 1.00 0.51 2.36
H -2.51 -0.59 -0.08
H 0.74 -1.32 -2.02

Bond lengths, start to saddle to product (Å; atoms in order): C1-B4 1.58, 1.76, 3.33; C2-Cl3 1.80, 2.36, 3.77; Cl3-B4 3.18, 2.12, 1.78